Loss of ketene, calculated barrier and reaction energy (electronic energies, gas phase; products apart; closed-shell steps only; ±0.6 kcal/mol)

(barrier, reaction energy; kcal/mol)
C/C=N/OC(C)=O | C/C=[NH+]/[O-].C=C=O | 54.0 | +46.8
CBC#CCC(C)=O | C=C=CBC.C=C=O | 72.1 | +31.7
COC/C=N/OC(C)=O | C=C=O.COCCN=O | 78.0 | +48.7
C=CC/C=N/OC(C)=O | C=C=O.C=CCCN=O | 80.4 | +50.3
C=CC(F)CCC(C)=O | C=C=O.C=CC(F)CC | 93.0 | +29.0